Calculated reaction energies (gas phase, electronic energies; products apart; closed-shell steps only; ±3 kJ/mol)

C[C@@H](N)[C@H](N)[C@@H](C)CO

| product | reaction energy (kJ/mol) |
|---|---|
| C=C[C@H](N)[C@@H](C)CO.N | 82 |
| C=C(C)[C@@H](N)[C@@H](C)N.O | 55 |
| C/C(=C/C(C)N)CO.N | 65 |
| C.C[C@@H](CO)[C@@H](N)C=N | 63 |
| C=O.CC[C@@H](N)[C@@H](C)N | 91 |
| CC[C@H]1N[C@H]1[C@@H](C)N.O | 105 |